Calculated reactions and barriers (electronic energies, gas phase; reactants and products apart; closed-shell steps only)

reactant: C=NC(C(=O)[PH:2]N)=[O:1]
product: C=N/C(=C(\[O-])[P:2]=[NH2+])[OH:1]
bonds: broken P2-H3; formed O1-H3
barrier: 35 ± 1 kcal/mol
reaction energy: 16 ± 2 kcal/mol

reactant: O=C(P[NH2:3])C(=O)[N:2]=[CH2:1]
product: O=C1P[NH:3][CH2:1][NH:2]C1=O
bonds: broken N3-H4; formed C1-N3, N2-H4
barrier: 56 ± 1 kcal/mol
reaction energy: -10 ± 1 kcal/mol

reactant: C=N[C:1](C(=O)[PH:3]N)=[O:2]
product: C=N[CH:1]1C(=O)[P:3](N)[O:2]1
bonds: broken P3-H4; formed C1-H4, O2-P3
barrier: 58 ± 1 kcal/mol
reaction energy: -7 ± 1 kcal/mol

reactant: C=C1CNP1.N=C1O[CH:2]=C([OH:1])C1=O
product: C=C1CNP1.N=C1O[CH2:2]C(=[O:1])C1=O
bonds: broken O1-H3; formed C2-H3
barrier: 60 ± 1 kcal/mol
reaction energy: 5 ± 1 kcal/mol